Easiest reactions found, calculated (electronic energies, gas phase; reactants and products apart; closed-shell steps only; machine-learned potential)

Start: CO[C@@H](F)[C@H](N)O
→ COC(F)C=O.N: barrier 43.4 ± 0.5 kcal/mol, energy change 17.0 ± 0.5 kcal/mol  (loss of ammonia)
→ COC(F)C=N.O: barrier 60.8 ± 0.5 kcal/mol, energy change 16.9 ± 0.5 kcal/mol  (loss of water)

* * *

Start: CCC1=NCOC(C)(ON)O1
→ C=NC(=O)CC.CC(=O)ON: barrier 35.2 ± 0.8 kcal/mol, energy change 8.1 ± 0.8 kcal/mol  (retro-[4+2] cycloaddition)
→ CC/C(=N/COC(C)=O)[NH2+][O-]: barrier 47.2 ± 0.8 kcal/mol, energy change 22.3 ± 0.8 kcal/mol
→ CCC(=O)N(N)COC(C)=O: barrier 68.8 ± 2.2 kcal/mol, energy change -35.6 ± 0.8 kcal/mol
→ C=C(ON)O/C(CC)=N\CO: barrier 83.8 ± 0.8 kcal/mol, energy change 31.2 ± 0.8 kcal/mol

* * *

Start: CCC(=O)C(F)(Br)NSS
→ Br.CCC(=O)/C(F)=N/SS: barrier 27.4 ± 0.7 kcal/mol, energy change 13.8 ± 0.7 kcal/mol  (loss of hydrogen bromide)
→ Br.CCC(=O)/C(F)=N\SS: barrier 41.9 ± 0.7 kcal/mol, energy change 15.2 ± 0.7 kcal/mol  (loss of hydrogen bromide)
→ CCC(=O)SS.N=C(F)Br: barrier 74.0 ± 2.2 kcal/mol, energy change 7.3 ± 0.7 kcal/mol

* * *

Start: C[C@@H](N)C[C@](C)(Br)C(=O)CN
→ Br.C=C(CC(C)N)C(=O)CN: barrier 53.6 ± 0.8 kcal/mol, energy change 21.9 ± 0.8 kcal/mol  (loss of hydrogen bromide)
→ Br.C/C(=C\C(C)N)C(=O)CN: barrier 54.4 ± 0.8 kcal/mol, energy change 21.0 ± 0.8 kcal/mol  (loss of hydrogen bromide)
→ Br.C/C(=C/C(C)N)C(=O)CN: barrier 55.4 ± 0.8 kcal/mol, energy change 22.4 ± 0.8 kcal/mol  (loss of hydrogen bromide)
→ C[C@@H](N)C[C@](C)(Br)/C(O)=C\N: barrier 74.0 ± 0.8 kcal/mol, energy change 15.1 ± 0.8 kcal/mol  ([1,3] hydrogen shift)
→ C=CCC(C)(Br)C(=O)CN.N: barrier 78.4 ± 0.8 kcal/mol, energy change 19.9 ± 0.8 kcal/mol  (loss of ammonia)

* * *

Start: C/C=C(\C)SN
→ CCC(C)=S=N: barrier 75.5 ± 0.4 kcal/mol, energy change 15.7 ± 0.4 kcal/mol  ([1,4] hydrogen shift)

* * *

Start: CSC1=C(S)C(F)=C(C)ON1
→ CSC(=N)/C(S)=C(/F)C(C)=O: barrier 6.4 ± 0.8 kcal/mol, energy change -43.4 ± 0.8 kcal/mol  (ring opening)
→ C.Cc1o[nH]c(=S)c(=S)c1F: barrier 53.1 ± 0.8 kcal/mol, energy change 0.8 ± 0.8 kcal/mol  (loss of methane)
→ CSC1NOC(C)=C(F)C1=S: barrier 62.6 ± 0.8 kcal/mol, energy change -6.7 ± 0.8 kcal/mol

* * *

Start: O=C1CC2=C(C1)OC2
→ C=C1CC(=O)CC1=O: barrier 22.5 ± 0.3 kcal/mol, energy change -44.1 ± 0.3 kcal/mol  (ring opening)
→ C=C1OC/C1=C/C=O: barrier 60.8 ± 0.3 kcal/mol, energy change -2.5 ± 0.3 kcal/mol
→ OC1=CC2=C(CO2)C1: barrier 76.3 ± 0.4 kcal/mol, energy change 13.8 ± 0.3 kcal/mol  ([1,3] hydrogen shift)
→ OC1=CC2=C(C1)OC2: barrier 78.3 ± 0.4 kcal/mol, energy change 15.7 ± 0.3 kcal/mol  ([1,3] hydrogen shift)
→ O=C1C=C=C(CO)C1: barrier 79.0 ± 0.4 kcal/mol, energy change 26.6 ± 0.3 kcal/mol

* * *

Start: BrC1=NOC2=C1S2.C=CC/C=C\O
→ C=CC[C@@H](C=O)[C@@]12ON=C(Br)[C@@H]1S2: barrier -0.4 ± 0.9 kcal/mol, energy change -89.8 ± 0.9 kcal/mol  (addition)
→ C=C/C=C\[C@@H](O)N1OC2=C(S2)[C@H]1Br: barrier 40.3 ± 1.0 kcal/mol, energy change -9.5 ± 0.9 kcal/mol  (addition)

* * *

Start: C=C[C@@]12N[C@@H]1OCO2
→ C=CC1=NC1OCO: barrier 58.9 ± 0.6 kcal/mol, energy change 8.0 ± 0.6 kcal/mol
→ C=CC1(OCO)C=N1: barrier 61.1 ± 0.6 kcal/mol, energy change 13.2 ± 0.6 kcal/mol
→ C/C=C1/OCOC1=N: barrier 61.4 ± 0.6 kcal/mol, energy change -30.9 ± 0.6 kcal/mol
→ C=CC1=NCOCO1: barrier 62.5 ± 0.6 kcal/mol, energy change -27.5 ± 0.6 kcal/mol
→ C1=C2NC(C1)OCO2: barrier 74.2 ± 0.6 kcal/mol, energy change 17.7 ± 0.6 kcal/mol  ([1,3] shift of a group)

* * *

Start: C/C=C1/SC(C)=C1C
→ CC=C=C(C)C(C)=S: barrier 33.1 ± 0.6 kcal/mol, energy change 8.7 ± 0.6 kcal/mol  (ring opening)
→ C=CC1=C(C)C(C)S1: barrier 79.3 ± 0.6 kcal/mol, energy change 1.0 ± 0.6 kcal/mol  ([1,5] hydrogen shift)

* * *

Start: CC[C@@H]1NO[C@](C)(N)[C@@H]1C
→ C/C=C(/C)N.CC/C=[NH+]/[O-]: barrier 48.3 ± 0.7 kcal/mol, energy change 34.5 ± 0.7 kcal/mol  (retro-[3+2] cycloaddition)
→ CC[C@H](NO)[C@@H](C)C(C)=N: barrier 52.5 ± 0.7 kcal/mol, energy change 10.2 ± 0.7 kcal/mol
→ CCC(NO)/C(C)=C(/C)N: barrier 70.9 ± 0.7 kcal/mol, energy change 12.5 ± 0.7 kcal/mol
→ C=C[C@H](CC)NO[C@H](C)N: barrier 111.2 ± 0.7 kcal/mol, energy change 19.8 ± 0.7 kcal/mol

* * *

Start: C=C1SPS1.NNC(N)PO
→ NNC(N)P(O)CC1SPS1: barrier 36.5 ± 0.8 kcal/mol, energy change -26.0 ± 0.8 kcal/mol  (addition)
→ NC(PO)N(N)CC1SPS1: barrier 84.6 ± 0.8 kcal/mol, energy change -16.4 ± 0.8 kcal/mol  (addition)